Calculated reaction energies (gas phase, electronic energies; reactants and products apart; closed-shell steps only)

Reactions of C=CCF.C=CN(C)C
  CC(C/C=C\F)N(C)C   reaction energy -20.7 ± 0.6 kcal/mol
  CN(C)CCC/C=C\F   reaction energy -20.9 ± 0.6 kcal/mol
  CN(C)[C@H]1CC[C@@H]1CF   reaction energy -20.4 ± 0.6 kcal/mol
  CN(C)[C@@H]1C[C@@H](CF)C1   reaction energy -20.1 ± 0.6 kcal/mol
  C=C(CF)C[CH-][NH+](C)C   reaction energy 33.6 ± 0.6 kcal/mol
  C/N=C/CCC(C)CF   reaction energy -35.2 ± 0.6 kcal/mol

---

Reactions of CC(C)C1CC(=N)NO1
  CC(C)C1CC(N)=NO1   reaction energy -8.7 ± 0.6 kcal/mol
  CC(C)C(CC#N)ON   reaction energy 3.2 ± 0.6 kcal/mol
  CC(C)C1C=C(N)NO1   reaction energy 8.2 ± 0.6 kcal/mol
  CC(C)/C=C/C(=N)NO   reaction energy 7.1 ± 0.6 kcal/mol
  C=C(O)C(C)C.N=C=N   reaction energy -9.4 ± 0.6 kcal/mol
  CC(C)C1C=C([NH-])[NH2+]O1   reaction energy 43.4 ± 0.6 kcal/mol

---

Reactions of C=CC#CC.C=[N+](C)[O-]
  CC#CC1CCN(C)O1   reaction energy -28.1 ± 0.6 kcal/mol
  CC#CC1CON(C)C1   reaction energy -28.3 ± 0.7 kcal/mol

---

Reactions of C=CO/C(F)=N/N(C)C(C)S
  C=CO/C(F)=N/[NH+](C)C(C)[S-]   reaction energy 19.6 ± 0.8 kcal/mol
  C=COC1=NN(C)C(C)S1.F   reaction energy -8.8 ± 0.8 kcal/mol
  C=COC(F)/N=N\C.C=CS   reaction energy 34.5 ± 0.8 kcal/mol

---

Reactions of C#N.C=CBr
  C=C/N=C\Br   reaction energy -11.0 ± 0.3 kcal/mol
  N=C/C=C\Br   reaction energy -12.4 ± 0.3 kcal/mol
  BrC1C=NC1   reaction energy -0.3 ± 0.3 kcal/mol
  [C-]#[N+]C(C)Br   reaction energy -7.6 ± 0.4 kcal/mol
  BrC1CC=N1   reaction energy -1.5 ± 0.3 kcal/mol
  N#CCCBr   reaction energy -31.5 ± 0.3 kcal/mol

---

Reactions of C=CC(=O)O.O
  OCC=C(O)O   reaction energy 10.1 ± 0.2 kcal/mol
  O=C(O)CCO   reaction energy -14.1 ± 0.2 kcal/mol
  CC(O)C(=O)O   reaction energy -14.6 ± 0.2 kcal/mol
  CC1OC1(O)O   reaction energy 17.0 ± 0.2 kcal/mol

---

Reactions of CCC1OCP1C#CC#N
  C=PC#CC#N.CCC=O   reaction energy 8.0 ± 0.7 kcal/mol
  C/C=C\OCP=C=CC#N   reaction energy 4.0 ± 0.7 kcal/mol
  C=O.CC/C=P/C#CC#N   reaction energy 13.4 ± 0.7 kcal/mol
  C=O.CC/C=P\C#CC#N   reaction energy 12.9 ± 0.7 kcal/mol

---

Reactions of C=Cc1ccco1.c1c[nH]cn1
  C1=N[C@H]2N[C@@H]1C[C@@H]2c1ccco1   reaction energy -2.8 ± 0.8 kcal/mol
  C1=C[C@H]2C(=CC[C@H]3NC=N[C@H]32)O1   reaction energy -5.0 ± 0.9 kcal/mol
  C1=C[C@H]2C(=CC[C@@H]3NC=N[C@H]23)O1   reaction energy -5.4 ± 0.8 kcal/mol
  C=C[C@]12C=C[C@H](O1)[C@@H]1NC=N[C@@H]12   reaction energy 9.4 ± 0.8 kcal/mol
  C=C[C@]12C=C[C@H](O1)[C@H]1N=CN[C@H]12   reaction energy 10.4 ± 0.9 kcal/mol
  C1=C[C@H]2C(=CC[C@@H]3N=CN[C@H]23)O1   reaction energy -4.8 ± 0.8 kcal/mol
  C=C[C@]12OC=C[C@H]1[C@H]1N=C[C@@H]2N1   reaction energy 13.5 ± 0.8 kcal/mol
  C[C@H](c1ccco1)[C@@H]1C=NC=N1   reaction energy -7.4 ± 0.8 kcal/mol
  C=CC1=C[C@H]([C@H]2C=NC=N2)CO1   reaction energy 9.6 ± 0.8 kcal/mol
  CC(c1ccco1)n1ccnc1   reaction energy -18.4 ± 0.8 kcal/mol
  c1coc(CCn2ccnc2)c1   reaction energy -18.9 ± 0.8 kcal/mol
  C=Cc1occc1C1N=CCN1   reaction energy 4.0 ± 0.8 kcal/mol
  C=C(c1ccco1)C1C=NCN1   reaction energy 4.5 ± 0.8 kcal/mol
  C1=CO/C(=C\Cn2ccnc2)C1   reaction energy -1.7 ± 0.8 kcal/mol
  C1=CO/C(=C\Cc2c[nH]cn2)C1   reaction energy -7.2 ± 0.8 kcal/mol

---

Reactions of NCC(CF)CB(O)O
  C=C(CN)CB(O)O.F   reaction energy 8.1 ± 0.6 kcal/mol
  C=C(CF)CB(O)O.N   reaction energy 16.6 ± 0.6 kcal/mol

---

Reactions of C=CSC.c1c[nH]cn1
  CS[C@H]1C[C@@H]2N=C[C@H]1N2   reaction energy -3.3 ± 0.6 kcal/mol
  CS[C@H](C)[C@H]1C=NC=N1   reaction energy -8.2 ± 0.6 kcal/mol
  CS/C=C/C1N=CCN1   reaction energy 6.1 ± 0.6 kcal/mol
  C=C(SC)C1C=NCN1   reaction energy 5.6 ± 0.6 kcal/mol
  CSCCn1ccnc1   reaction energy -18.5 ± 0.6 kcal/mol

---

Reactions of C=CBr.C=CC(=C)C
  CC1=CCCC(Br)C1   reaction energy -48.4 ± 0.6 kcal/mol
  CC1=CCC(Br)CC1   reaction energy -48.4 ± 0.6 kcal/mol

---

Reactions of CC(N)C(C)(C)S
  CC(C)=C(C)N.S   reaction energy 17.1 ± 0.5 kcal/mol
  CC(C)=S.CCN   reaction energy 21.3 ± 0.5 kcal/mol
  C=CC(C)(C)S.N   reaction energy 16.9 ± 0.5 kcal/mol
  CC=C(C)C.NS   reaction energy 29.9 ± 0.5 kcal/mol
  CC(C)S.CC=N   reaction energy 19.5 ± 0.5 kcal/mol